[R]C#C with pyrrole (addition): computed barriers against R (gas phase, electronic energies; relative to separate molecules; closed-shell steps only; lowest routes found; from a machine-learned potential, ±0.6 kcal/mol)

R = aminomethyl: C#CCN.c1cc[nH]c1 → C=C(CN)n1cccc1

R,barrier relative to R = H / kcal/mol,reaction energy / kcal/mol
vinyl,0.8,-34.7
aminomethyl,0.2,-36.3
4-fluorophenyl,5.7,-35.1
H,0.0,-37.0
amino,-18.8,-42.1
(R = H: 55.3 kcal/mol)